Retro-[4+2] cycloaddition, calculated barrier and reaction energy (electronic energies, gas phase; products apart; closed-shell steps only)

barrier, reaction energy in kJ/mol
CCC1N=C(N)SCN1 → C=N.CC/C=N/C(N)=S: 134 ± 3, 121 ± 3
CCC1N=C(N)SCN1 → C=N.CC/C=N\C(N)=S: 154 ± 3, 129 ± 3
COC1=C(C)CCON1 → C=C(C)C(=N)OC.C=O: 158 ± 9, -73 ± 3
CCC1=C=CCCN1 → C=CC#CCC.C=N: 178 ± 2, 61 ± 2
O=C1CC=CCS1 → C=CC=C.O=C=S: 184 ± 2, 39 ± 2
O[C@H](F)C1=COCO[C@H]1F → C=O.O=C/C(=C/F)C(O)F: 188 ± 3, 124 ± 3
CCC1=C=CCCN1 → C#CC(=N)CC.C=C: 194 ± 2, 57 ± 2
CC1=NNC(C)OC1 → C=C(C)N=N.CC=O: 199 ± 2, 134 ± 2
C[C@H]1SCC=C(Cl)[C@@H]1C → C=C/C(Cl)=C/C.CC=S: 215 ± 3, 166 ± 3
CCC1(CC)C=C(C)SCC1 → C=C.CCC(=CC(C)=S)CC: 247 ± 3, 176 ± 3